Lowest calculated barriers found (gas phase, electronic energies; products apart; ±0.6 kcal/mol)

{"reactant": "CCC(F)=C=C(C)OC", "reactions_kcal_mol": [{"product": "C=O.CC#CC(F)CC", "barrier": 52.7, "reaction_energy": 14.7, "type": "loss of formaldehyde"}, {"product": "C=C(C#CCC)OC.F", "barrier": 54.7, "reaction_energy": 13.3, "type": "loss of hydrogen fluoride"}, {"product": "CC/C(F)=C(/C)C(C)=O", "barrier": 63.4, "reaction_energy": -37.0, "type": "[1,3] shift of a group"}, {"product": "CC#C/C(F)=C\\C.CO", "barrier": 69.8, "reaction_energy": 18.1, "type": "loss of methanol"}, {"product": "CCC1(F)C=C(C)OC1", "barrier": 102.1, "reaction_energy": -36.8}]}